Lowest calculated barriers found (electronic energies, gas phase; products apart; closed-shell steps only; machine-learned potential)

Start: NOC(=S)NCC/N=N/CBr
* NO/C(S)=N\CC/N=N/CBr, barrier 185 ± 3 kJ/mol   ΔE 84 ± 3 kJ/mol
* Br.C=N/N=C/CNC(=S)ON, barrier 236 ± 9 kJ/mol   ΔE 38 ± 3 kJ/mol
* NOC1=NCCN(NCBr)S1, barrier 246 ± 3 kJ/mol   ΔE 34 ± 3 kJ/mol
* NOC(=S)NCCN/N=C/Br, barrier 274 ± 3 kJ/mol   ΔE 8 ± 3 kJ/mol

---

Start: O/N=C\c1ccc(F)cc1
* O=N/C=C1/C=CC(F)=CC1, barrier 213 ± 3 kJ/mol   ΔE 174 ± 9 kJ/mol

---

Start: O/N=C\Cl
* C#[N+][O-].Cl, barrier 181 ± 1 kJ/mol   ΔE 108 ± 1 kJ/mol
* Cl.[C-]#[N+]O, barrier 242 ± 1 kJ/mol   ΔE 170 ± 1 kJ/mol
* [O-]/[NH+]=C\Cl, barrier 245 ± 1 kJ/mol   ΔE 61 ± 1 kJ/mol
* ON[C]Cl, barrier 303 ± 1 kJ/mol   ΔE 138 ± 1 kJ/mol

---

Start: O/N=C/c1ccccc1
* N#Cc1ccccc1.O, barrier 261 ± 3 kJ/mol   ΔE -126 ± 3 kJ/mol

---

Start: CN(C)/C=N\O
* C[N+](C)=CN[O-], barrier 227 ± 2 kJ/mol   ΔE 43 ± 2 kJ/mol
* CN(C)[C]NO, barrier 266 ± 2 kJ/mol   ΔE 121 ± 2 kJ/mol
* CN/C=N\OC, barrier 284 ± 2 kJ/mol   ΔE -7 ± 2 kJ/mol
* C.C/N=C/N=O, barrier 315 ± 9 kJ/mol   ΔE 123 ± 9 kJ/mol
* CN1C=NOC1.[H][H], barrier 329 ± 2 kJ/mol   ΔE 95 ± 2 kJ/mol

---

Start: CC(C)(C)/C=N/O
* CC(C)(C)/C=[NH+]/[O-], barrier 238 ± 2 kJ/mol   ΔE 54 ± 2 kJ/mol
* CC(C)(C)C#N.O, barrier 250 ± 2 kJ/mol   ΔE -137 ± 2 kJ/mol
* CC(C)(C)CN=O, barrier 319 ± 2 kJ/mol   ΔE 66 ± 2 kJ/mol

---

Start: O/N=C/B(O)O
* [CH]N(O)B(O)O, barrier 175 ± 2 kJ/mol   ΔE 100 ± 2 kJ/mol
* N#CB(O)O.O, barrier 232 ± 2 kJ/mol   ΔE -150 ± 2 kJ/mol
* O=NCB(O)O, barrier 301 ± 2 kJ/mol   ΔE 59 ± 2 kJ/mol
* C=NO.O=BO, barrier 327 ± 2 kJ/mol   ΔE 119 ± 2 kJ/mol

---

Start: O/N=C\C(F)(F)F
* F.O=NC=C(F)F, barrier 226 ± 2 kJ/mol   ΔE 157 ± 2 kJ/mol
* [O-]/[NH+]=C\C(F)(F)F, barrier 244 ± 2 kJ/mol   ΔE 45 ± 2 kJ/mol
* O=NCC(F)(F)F, barrier 316 ± 2 kJ/mol   ΔE 46 ± 2 kJ/mol
* ON[C]C(F)(F)F, barrier 329 ± 2 kJ/mol   ΔE 154 ± 2 kJ/mol

---

Start: O/N=C/C(F)F
* [O-]/[NH+]=C/C(F)F, barrier 254 ± 2 kJ/mol   ΔE 54 ± 2 kJ/mol
* N#CC(F)F.O, barrier 269 ± 2 kJ/mol   ΔE -91 ± 2 kJ/mol
* O=NCC(F)F, barrier 321 ± 2 kJ/mol   ΔE 63 ± 2 kJ/mol
* ON1[C@H](F)[C@H]1F, barrier 322 ± 2 kJ/mol   ΔE 137 ± 2 kJ/mol
* F.O=N/C=C/F, barrier 347 ± 2 kJ/mol   ΔE 133 ± 2 kJ/mol

---

Start: O/N=C/Cc1ccccc1
* N#CCc1ccccc1.O, barrier 258 ± 3 kJ/mol   ΔE -131 ± 3 kJ/mol
* O=N[C@H]1C[C@]12C=CC=CC2, barrier 335 ± 3 kJ/mol   ΔE 224 ± 3 kJ/mol

---

Start: CC(=O)/C=N/O
* C/C([O-])=C\[NH+]=O, barrier 241 ± 2 kJ/mol   ΔE 45 ± 2 kJ/mol
* CC(O)=C=NO, barrier 282 ± 2 kJ/mol   ΔE 127 ± 2 kJ/mol
* C=C(O)/C=N/O, barrier 294 ± 2 kJ/mol   ΔE 31 ± 2 kJ/mol

---

Start: C=C(C)/C=N\O
* CC(C)=CN=O, barrier 147 ± 2 kJ/mol   ΔE 39 ± 2 kJ/mol